Loss of hydrogen fluoride: 9 computed examples (electronic energies, gas phase; products apart; closed-shell steps only; ±3 kJ/mol)

(barrier, reaction energy; kJ/mol)
- CC/C(N)=N/C(F)=S → CCC(=N)N=C=S.F: 92, 50
- C=NN(/C=C/C)C(N)(F)S → C=NN(/C=C/C)C(N)=S.F: 121, -12
- CCNNC(=S)C(=O)F → CCN/N=C(\[S-])C#[O+].F: 140, 136
- O=C=C(Cl)[C@H]1CCS[C@]1(O)F → F.O=C=C(Cl)C1CCSC1=O: 144, -7
- C=C(C)C(BC)CF → C=C(C)C(=C)BC.F: 228, 37
- O=C=C(Cl)[C@H]1CCS[C@]1(O)F → F.O=C=C(Cl)C1=C(O)SCC1: 240, 66
- C=C(C(C)C)C(C)(F)CC → C=C(/C(C)=C\C)C(C)C.F: 247, 62
- C[C@@]1(CCF)C[C@@H](F)C1 → C=C[C@@]1(C)C[C@H](F)C1.F: 264, 51
- C=C(F)C(F)O/N=C(\C)F → C=C=NOC(F)C(=C)F.F: 346, 135